Calculated reaction path (electronic energies, gas phase; machine-learned potential, ±0.6 kcal/mol)

COC(C)(F)CCCO → C=C(CCCO)OC.F (loss of hydrogen fluoride)

Start (Å)
C -0.732 -2.431 1.295
O -0.337 -1.413 0.389
C -0.567 -0.110 0.802
C -1.999 0.166 1.206
F 0.217 0.130 1.942
C -0.078 0.802 -0.303
C 1.394 0.621 -0.636
C 1.800 1.426 -1.857
O 1.099 1.031 -3.030
H -1.816 -2.532 1.336
H -0.339 -2.242 2.294
H -0.306 -3.353 0.912
H -2.667 -0.058 0.376
H -2.283 -0.432 2.068
H -2.101 1.215 1.472
H -0.264 1.833 0.008
H -0.686 0.612 -1.187
H 1.604 -0.435 -0.814
H 2.009 0.928 0.212
H 2.880 1.350 -2.014
H 1.560 2.479 -1.719
H 1.325 0.118 -3.213

Saddle point (Å), 48.9 kcal/mol above the start
C -0.790 -2.291 1.455
O -0.427 -1.393 0.391
C -0.866 -0.182 0.424
C -1.899 0.268 1.311
F 0.410 0.502 2.176
C -0.262 0.707 -0.598
C 1.254 0.597 -0.702
C 1.761 1.235 -1.979
O 1.257 0.585 -3.142
H -1.852 -2.519 1.411
H -0.512 -1.820 2.393
H -0.206 -3.186 1.277
H -2.409 1.153 0.952
H -2.555 -0.489 1.719
H -1.041 0.569 2.083
H -0.562 1.730 -0.375
H -0.719 0.427 -1.554
H 1.548 -0.454 -0.687
H 1.693 1.060 0.181
H 2.853 1.242 -1.985
H 1.424 2.268 -2.058
H 1.611 -0.307 -3.154

Product (Å), 12.7 kcal/mol from the start
C -1.007 -2.401 1.327
O -0.556 -1.544 0.291
C -0.985 -0.265 0.327
C -1.809 0.247 1.258
F 0.705 0.786 2.793
C -0.402 0.524 -0.800
C 1.124 0.586 -0.746
C 1.699 1.356 -1.919
O 1.372 0.773 -3.174
H -2.094 -2.487 1.311
H -0.683 -2.032 2.301
H -0.559 -3.368 1.134
H -2.111 1.279 1.170
H -2.243 -0.342 2.051
H -0.048 0.634 2.267
H -0.816 1.532 -0.775
H -0.709 0.066 -1.741
H 1.529 -0.428 -0.740
H 1.447 1.060 0.183
H 2.782 1.450 -1.809
H 1.282 2.362 -1.952
H 1.798 -0.085 -3.220

Bond lengths, start to saddle to product (Å; atoms in order): C3–F5 1.40, 2.27, 3.17; C4–H15 1.09, 1.19, 2.07; F5–H15 2.60, 1.46, 0.93